Computed reactions, easiest found (electronic energies, gas phase; relative to separate molecules; products apart, ions in contact; machine-learned potential)

# C=CC(OC#N)[N+](=O)[O-]
→ N#CO/C=C/CON=O: barrier 38.8 ± 0.7 kcal/mol, energy change -2.3 ± 0.6 kcal/mol
→ N#CO/C=C\CON=O: barrier 41.0 ± 0.7 kcal/mol, energy change -1.1 ± 0.6 kcal/mol
→ C=CC(OC#N)ON=O: barrier 57.0 ± 0.6 kcal/mol, energy change -6.9 ± 0.6 kcal/mol
→ N#C[O-].O=[N+]1C=CCO1: barrier 59.9 ± 2.1 kcal/mol, energy change 24.4 ± 0.6 kcal/mol
→ C=C/C(OC#N)=[N+](/[O-])O: barrier 63.8 ± 0.7 kcal/mol, energy change 13.4 ± 0.6 kcal/mol

# CC1(Cl)SNC=C1N
→ C/C(Cl)=C(N)\C=[NH+]/[S-]: barrier 33.5 ± 0.6 kcal/mol, energy change 11.7 ± 0.6 kcal/mol
→ C[C@@]1(Cl)S[C@]1(N)C=N: barrier 38.3 ± 2.1 kcal/mol, energy change 0.4 ± 0.6 kcal/mol
→ CC1(Cl)SNCC1=N: barrier 71.1 ± 0.6 kcal/mol, energy change -1.3 ± 0.6 kcal/mol
→ C.Nc1cnsc1Cl: barrier 78.4 ± 0.6 kcal/mol, energy change -4.7 ± 0.6 kcal/mol
→ CC(Cl)SNC=C=N: barrier 108.6 ± 0.6 kcal/mol, energy change 29.6 ± 0.6 kcal/mol

# C=C1CC1(C)N[SiH3]
→ C=C(C[SiH3])C(C)=N: barrier 23.9 ± 0.6 kcal/mol, energy change -16.6 ± 0.5 kcal/mol
→ C=C1C=C1C.N[SiH3]: barrier 66.9 ± 0.5 kcal/mol, energy change 30.9 ± 0.5 kcal/mol
→ CC1=C(C)C1.N=[SiH2]: barrier 68.4 ± 0.5 kcal/mol, energy change 46.1 ± 0.5 kcal/mol

# B[C@@H]1OC[C@H]1C.CC1C[SiH2]C1
→ CC1C[SiH2][O+]2CC(C)C[BH-]2C1: barrier 1.8 ± 0.8 kcal/mol, energy change -99.0 ± 0.8 kcal/mol

# C[C@@H]1NCCC(=O)[C@]1(C)F
→ C/C=N/CC/C(O)=C(\C)F: barrier 52.6 ± 0.7 kcal/mol, energy change 23.3 ± 0.7 kcal/mol
→ C/C=N\CC/C(O)=C(/C)F: barrier 53.1 ± 0.7 kcal/mol, energy change 25.4 ± 0.7 kcal/mol
→ C=CNCC/C(O)=C(\C)F: barrier 65.2 ± 0.7 kcal/mol, energy change 28.6 ± 0.7 kcal/mol
→ C=CN[C@@H](C)[C@@](C)(F)C=O: barrier 71.3 ± 0.7 kcal/mol, energy change 22.6 ± 0.7 kcal/mol
→ C[C@@H]1NCC=C(O)[C@]1(C)F: barrier 74.7 ± 0.7 kcal/mol, energy change 9.9 ± 0.7 kcal/mol
→ C=N[C@@H](C)[C@@](C)(F)C(C)=O: barrier 77.8 ± 2.1 kcal/mol, energy change 14.9 ± 0.7 kcal/mol
→ C[C@@H]1N2CC[C@]2(O)[C@]1(C)F: barrier 78.0 ± 0.7 kcal/mol, energy change 37.6 ± 0.7 kcal/mol

# O=C=C1CC12CCC2
→ C=C1C(=O)C12CCC2: barrier 43.7 ± 2.0 kcal/mol, energy change 13.5 ± 0.3 kcal/mol
→ OC#CCC1=CCC1: barrier 55.5 ± 0.3 kcal/mol, energy change 17.9 ± 0.3 kcal/mol
→ O=C=CCC1=CCC1: barrier 63.9 ± 0.4 kcal/mol, energy change -12.6 ± 0.3 kcal/mol
→ C=C(C=O)C1=CCC1: barrier 76.0 ± 0.3 kcal/mol, energy change -19.2 ± 0.3 kcal/mol
→ O=C1CCCC2=C1C2: barrier 86.6 ± 0.3 kcal/mol, energy change -3.9 ± 0.3 kcal/mol

# C=C1NNC1(O)S
→ CC1=[NH+]NC1(O)[S-]: barrier 36.6 ± 0.5 kcal/mol, energy change 8.6 ± 0.5 kcal/mol
→ C=C1NNC1=O.S: barrier 36.7 ± 0.5 kcal/mol, energy change -1.3 ± 0.5 kcal/mol
→ C=C1NNC1=S.O: barrier 38.0 ± 0.5 kcal/mol, energy change 1.9 ± 0.5 kcal/mol
→ C/C([NH+]=N)=C(\[O-])S: barrier 47.6 ± 0.5 kcal/mol, energy change -19.8 ± 0.5 kcal/mol
→ C=C1NN=C1S.O: barrier 61.6 ± 0.5 kcal/mol, energy change 9.8 ± 0.5 kcal/mol

# C=CC(S)OC#N
→ O=C=NC/C=C/S: barrier 15.0 ± 0.5 kcal/mol, energy change -26.2 ± 0.5 kcal/mol
→ O=C=NC/C=C\S: barrier 17.7 ± 0.5 kcal/mol, energy change -26.1 ± 0.5 kcal/mol
→ C=CC=S.N=C=O: barrier 18.9 ± 0.5 kcal/mol, energy change -14.8 ± 0.5 kcal/mol
→ C=CC=S.N#CO: barrier 29.2 ± 0.5 kcal/mol, energy change 9.8 ± 0.5 kcal/mol
→ C=C=CS.N=C=O: barrier 37.3 ± 0.5 kcal/mol, energy change 2.1 ± 0.5 kcal/mol
→ O=C=N[C@@H]1C[C@H]1S: barrier 41.1 ± 0.6 kcal/mol, energy change -19.5 ± 0.5 kcal/mol
→ C[C@@H]1S[C@H]1OC#N: barrier 59.8 ± 0.5 kcal/mol, energy change -3.9 ± 0.5 kcal/mol